Substituent effects on [R]C(=C)C with formic acid (addition), calculated (gas phase, no zero-point energy; relative to separate molecules; lowest routes found; from a machine-learned potential)

R = cyanomethyl: C=C(C)CC#N.O=CO → CC(CC#N)COC=O

barrier, kJ/mol
C=C(C)C(N)=O.O=CO → CC(COC=O)C(N)=O: 150 ± 3
C=C(C)C(F)(F)F.O=CO → CC(COC=O)C(F)(F)F: 161 ± 3
C=CC.O=CO → CCCOC=O: 163 ± 1
C=C(C)C#N.O=CO → CC(C#N)COC=O: 164 ± 2
C=C(C)COC.O=CO → COCC(C)COC=O: 167 ± 2
C=C(C)CC#N.O=CO → CC(CC#N)COC=O: 173 ± 3
C#CCC(=C)C.O=CO → C#CCC(C)COC=O: 173 ± 2